Computed reactions and their energies (gas phase, no zero-point energy; products apart; closed-shell steps only; from a machine-learned potential, ±0.6 kcal/mol)

From CCC1(OCCl)NO1

| product | reaction energy (kcal/mol) |
|---|---|
| C=O.CCC(=O)NCl | -15.1 |
| CC/C(=[NH+]\[O-])OCCl | 3.8 |
| CCC(=O)NOCCl | -20.8 |
| C/C=C(/NO)OCCl | 3.6 |
| C/C=C(\NO)OCCl | 6.6 |

---

From CCC1(C)CCC[SiH2]1

| product | reaction energy (kcal/mol) |
|---|---|
| CC1CCC[SiH2]CC1 | -1.9 |